Isomers by computed energy, kcal/mol (gas phase, no zero-point energy; best shapes found; ±0.6 kcal/mol)

O=C(F)NC(=O)Cl < O=C(Cl)C(=O)NF < O=C1ONC1(F)Cl < O=C(Cl)C1(F)NO1 < O=C(Cl)/C(F)=[NH+]\[O-]
0, 72, 73, 78, 82

C=C(Br)C(O)C=C=O < O=C=C(Br)C/C=C/O < C=CC(O)C(Br)=C=O < O=C1[C@H]2C[C@]1(Br)[C@H]2O
0, 3, 7, 14

C=C(S)C(C)C(=O)OC < C/C=C(\OC)OC(C)=S < C=C(S)O/C(=C/C)OC
0, 23, 36

C=C1CC2CCN=C2O1 < C=CC1CC(=C)OC1=N < C=NC1=C(C)CC(=C)O1 < C#CCC1CCN=C1O
0, 7, 15, 16

C=C1C(=O)CC(Cl)=C1F < CC1=C(F)C(Cl)=CC1=O < C=C1C(O)=CC(Cl)=C1F < C=C=C(F)/C(Cl)=C\C=O < C=C(Cl)/C(F)=C1/CC1=O
0, 3, 14, 41, 51

CCC(O)C(=O)SC < CCC(O)C(=S)OC < CC/C(O)=C(\O)SC
0, 13, 16

CC(PSC(C)(C)N)N(C)C < CN(C)C(C)(P)SC(C)(C)N < CN(C)C(C)(P)C(C)(C)SN
0, 18, 31

CCC1=CCC(F)=C1 < CCC1=CC=C(F)C1 < CCC#C/C=C(\C)F < C=C(F)CC#CCC < CCC#C[C@H]1C[C@H]1F < CC=C=C1CC1(C)F
0, 1, 24, 30, 42, 47

[CH2+]c1ccc(F)cc1 < F[C+]1C=C[C@]23C[C@H]2[C@H]13 < F[C+]1C=CCC2=CC21
0, 54, 58

C=CC1CNC(=O)C(=O)C1=N < C=C/C=C(\N)C(=O)C(=O)N=C < C=NC(=O)C(=O)C(=N)/C=C\C < C=C/C=C1\[NH2+]CN=C([O-])C1=O
0, 18, 25, 48